Loss of ethylene, calculated (gas phase, no zero-point energy; products apart; closed-shell steps only)

barrier, reaction energy in kcal/mol
C=C(OCC)N(C)N>>C=C.CC(=O)N(C)N  42.5 ± 0.6  -6.3 ± 0.6
C/C=N/C(CC)C(O)=S>>C=C.CC/N=C/C(O)=S  60.1 ± 0.6  +27.6 ± 0.6
C=C(C)N(C=C=O)CC>>C=C.C=C(C)/N=C\C=O  63.0 ± 0.7  +15.9 ± 0.6
CCN(C#COC)C(=N)O>>C=C.COC#CNC(=N)O  84.9 ± 0.7  +21.4 ± 0.7
C=CCC(=O)N(O)CC>>C=C.C=CC/C(O)=N\O  59.5 ± 0.7  +29.9 ± 0.6
CCC(=N)CCC(C)(C)Cl>>C=C.CC(C)(Cl)CCC=N  88.1 ± 2.1  +30.9 ± 0.7